Addition: 25 computed examples (gas phase, electronic energies; relative to separate molecules; closed-shell steps only; machine-learned potential)

(reaction energy; kJ/mol)
BC.N#CCC(F)(F)F → CB/N=C/CC(F)(F)F: -173 ± 3
CBC.CC#N → C/C=N\B(C)C: -143 ± 2
CC(=O)O.N#CCOC(F)(F)F → CC(=O)OC(=N)COC(F)(F)F: -22 ± 4
COC(=O)CC#N.O=CO → COC(=O)CC(=N)OC=O: -12 ± 3
BC.N#CCCF → CBC(=N)CCF: -62 ± 2
C#C[C@H]1O[C@H]1N.C=C1CC1(O)P → C=C(CC1=C[C@@]1(O)P)[C@H]1O[C@H]1N: -156 ± 4
Br.CC(=O)OCC#N → CC(=O)OCC(=N)Br: -37 ± 2
B.N#CCc1ccc(Cl)cc1 → BC1C=C(CC#N)CC=C1Cl: -10 ± 3
C1=CCC=C1.N#CCC(F)(F)F → FC(F)(F)C=C=NC1C=CCC1: 30 ± 4
Br.N#CCc1ccc(C(F)(F)F)cc1 → N#CC[C@@]1(Br)C=C[C@@H](C(F)(F)F)C=C1: 53 ± 4
C=CO.N#CCc1ccco1 → N#CC[C@H]1OC=C[C@@H]1CC=O: -66 ± 3
C1=CCC=C1.CS(=O)CC#N → CS(=O)C/C=N/C1C=CC=C1: 1 ± 3
CC(C)CC#N.CNC → CC(C)CC(=N)N(C)C: -50 ± 3
O[SiH2]P.SC1=CC=CC1 → P[SiH2]O[C@H]1C=CC[C@@H]1S: -34 ± 3
BO.N#CCC1CCC1 → BOC(=N)CC1CCC1: -5 ± 3
C1=CCC=C1.N#CCCO → N#C[C@H](CO)[C@@H]1C=CCC1: -83 ± 3
C=C(C)CC#N.CO → C=C(C)CC(=N)OC: -56 ± 2
CN(C)CC#N.CO → COC(=N)CN(C)C: -59 ± 2
CN.CN(C)CC#N → CNC(=N)CN(C)C: -67 ± 2
C=CCCC#N.c1cc[nH]c1 → C=CCC=C=NC1C=CNC1: 136 ± 3
C=CC(=C)OC.N#CCC(F)F → C=CC(CN=C=CC(F)F)OC: 56 ± 4
CB1CCN1C.N=C/C(Cl)=C/N → CB1C[C@H]([C@@H](N)/C(Cl)=C\N)N1C: -60 ± 4
CP(C)CC#N.c1ccncc1 → CP(C)C=C=NC1C=CC=NC1: 163 ± 4
N#CCCF.c1ccoc1 → N#CC[C@H](F)[C@H]1C=CCO1: -29 ± 3
CBC.N#CCc1cccs1 → CBCC(=N)Cc1cccs1: -34 ± 3